Isomers by computed energy, eV (gas phase, electronic energies; best shapes found; machine-learned potential, ±0.03 eV)

CS(=O)(=O)C=C=CCF  0.00
CS1(=O)=CC=C(CF)O1  0.91
C=S1(=O)C=CC(CF)O1  1.02
CS(=O)(O)=CC#CCF  1.60
CS(=O)(O)=C=C=CCF  1.85
CS(=O)(O)=CC1=CC1F  1.89
C=S(=O)(O)C=C=CCF  2.03